Calculated barriers for different R in [R]C1=CC1 with silane (addition) (electronic energies, gas phase; relative to separate molecules; lowest routes found; from a machine-learned potential)

R = dimethylphosphino: CP(C)C1=CC1.[SiH4] → CP(C)[C@H]1C[C@@H]1[SiH3]

R,barrier / kcal/mol,reaction energy / kcal/mol
amino,38.8 ± 0.4,-51.7 ± 0.4
carbamoyl,39.5 ± 0.5,-60.3 ± 0.5
isopropyl,39.9 ± 0.5,-55.7 ± 0.5
hydroxymethyl,39.9 ± 0.4,-57.2 ± 0.4
carboxy,40.0 ± 0.5,-62.1 ± 0.5
4-methoxyphenyl,40.6 ± 0.9,-52.2 ± 0.8
mercapto,40.8 ± 0.4,-54.4 ± 0.3
trifluoromethoxy,41.1 ± 0.6,-60.5 ± 0.6
2-furyl,41.1 ± 0.7,-53.3 ± 0.6
dimethylphosphino,41.7 ± 0.5,-54.6 ± 0.5
2-oxopropyl,41.8 ± 0.6,-56.3 ± 0.6
vinyl,42.4 ± 0.5,-53.1 ± 0.4